Loss of acetaldehyde: 12 computed examples (gas phase, electronic energies; products apart; closed-shell steps only)

(reaction energy, barrier; kJ/mol)
C[C@H](O)[C@H]1CCC1=N>>CC=O.N=C1CCC1  77 ± 2  380 ± 2
CCO[C@H](C)CO[C@H](C)O>>CC=O.CCOC(C)CO  46 ± 2  207 ± 2
C[C@H](O)[C@@H](C[SiH3])CCl>>CC=O.[SiH3]CCCCl  59 ± 2  390 ± 2
CC(O)OC(C)(C)C(C)C>>CC(C)C(C)(C)O.CC=O  47 ± 2  187 ± 2
C=COC1(OC)CCOC1>>CC=O.COC1=CCOC1  37 ± 2  188 ± 2
BC(C)OC=C>>B=CC.CC=O  79 ± 2  237 ± 2
C=COC1(OC)CCOC1>>CC=O.COC1=COCC1  43 ± 2  210 ± 2
C=C(N=O)C(C)O>>C=C=NO.CC=O  74 ± 2  190 ± 2
N#CN=C=NC1OCCO1>>CC=O.N#CN=C=NC=O  33 ± 3  333 ± 3
CCON(C=N)CC>>CC/N=C/N.CC=O  -118 ± 2  167 ± 3
C=C=C=COCC>>C#CC=C.CC=O  3 ± 1  206 ± 1
CCON(C=N)CC>>CC/N=C\N.CC=O  -111 ± 2  186 ± 3